Easiest reactions found, calculated (gas phase, electronic energies; reactants and products apart; machine-learned potential)

C=C=C(C)SC(=C=O)CC
→ CC#CCC(=O)C(=S)CC: activation energy 1.17 ± 0.03 eV   reaction energy -0.28 ± 0.03 eV
→ C=C=C=C.CCC(=S)C=O: activation energy 2.81 ± 0.03 eV   reaction energy 1.42 ± 0.04 eV


C#CCC(N)Br.CC(F)OC#N
→ C[C@H](F)OC(=N)C=C=C[C@@H](N)Br: activation energy 1.76 ± 0.04 eV   reaction energy -1.09 ± 0.04 eV
→ C#CC[C@H](Br)NC(=N)O[C@H](C)F: activation energy 1.79 ± 0.04 eV   reaction energy -1.29 ± 0.04 eV
→ C[C@H](F)OC(=N)C#CC[C@@H](N)Br: activation energy 2.92 ± 0.04 eV   reaction energy -1.24 ± 0.04 eV


C#CC#CSC.FC1OC1=S
→ CSC#CC1=CC(F)C(=O)S1: activation energy 0.88 ± 0.03 eV   reaction energy -3.38 ± 0.03 eV
→ CSC1=C=C=C[C@]2(O[C@H]2F)S1: activation energy 1.03 ± 0.03 eV   reaction energy -0.67 ± 0.03 eV
→ CSC1=C=C=C[C@]2(O[C@@H]2F)S1: activation energy 1.10 ± 0.04 eV   reaction energy -0.55 ± 0.03 eV
→ CSC1=C=C=CS[C@]12O[C@@H]2F: activation energy 1.32 ± 0.03 eV   reaction energy -0.40 ± 0.03 eV


C=C1C[C@H]2O[C@H]2N1O
→ C=C1CC(=O)CN1O: activation energy 1.66 ± 0.02 eV   reaction energy -0.94 ± 0.03 eV
→ C=C1C=CC(O)N1O: activation energy 2.64 ± 0.02 eV   reaction energy -0.67 ± 0.03 eV
→ C=C1CCC(=O)N1O: activation energy 2.92 ± 0.09 eV   reaction energy -1.72 ± 0.02 eV


N[C@]1(O)N[C@@H](Cl)[C@]1(O)F
→ Cl.N=CC(O)(F)C(N)=O: activation energy 1.53 ± 0.03 eV   reaction energy -0.41 ± 0.03 eV


C[SiH2]C1CC=C1F
→ C=C/C(F)=C\[SiH2]C: activation energy 1.42 ± 0.03 eV   reaction energy -0.51 ± 0.02 eV
→ C=[SiH2].FC1=CCC1: activation energy 2.54 ± 0.02 eV   reaction energy 2.29 ± 0.02 eV
→ C[SiH3].FC1=CC=C1: activation energy 3.75 ± 0.02 eV   reaction energy 3.02 ± 0.02 eV


N[C@]12CC[C@H](C1)O2
→ C=C(N)CCC=O: activation energy 1.35 ± 0.02 eV   reaction energy -0.35 ± 0.02 eV
→ C=CCCC(N)=O: activation energy 1.98 ± 0.02 eV   reaction energy -1.00 ± 0.02 eV
→ NC1=CC(O)CC1: activation energy 2.10 ± 0.02 eV   reaction energy -0.67 ± 0.02 eV
→ CCC1CC(=N)O1: activation energy 3.97 ± 0.02 eV   reaction energy -0.26 ± 0.02 eV


CP1/C(=C/S)CC1N
→ CP/C(=C/S)CC=N: activation energy 1.67 ± 0.02 eV   reaction energy -0.02 ± 0.02 eV
→ CP1C=C/C1=C\S.N: activation energy 2.65 ± 0.03 eV   reaction energy 0.62 ± 0.02 eV
→ CC(N)P(C)C1=CS1: activation energy 3.01 ± 0.03 eV   reaction energy 1.10 ± 0.02 eV
→ CP1[C@H](N)[C@@]1(C)C=S: activation energy 3.19 ± 0.04 eV   reaction energy -0.05 ± 0.02 eV
→ C/C(=C\S)P(C)C=N: activation energy 4.03 ± 0.02 eV   reaction energy -0.14 ± 0.02 eV